Computed reactions, easiest found (gas phase, electronic energies; products apart; machine-learned potential)

CCC(C)/C(F)=C(/C)C(=O)O

| product | reaction energy (kcal/mol) | barrier (kcal/mol) |
|---|---|---|
| CC/C(C)=C(/F)C(C)=C(O)O | +22 ± 1 | 40 ± 1 |
| CC/C(C)=C(/F)C(C)=C=O.O | +37 ± 1 | 63 ± 1 |
| CC[C@@]1(C)[C@H](F)[C@]1(C)C(=O)O | +15 ± 1 | 68 ± 1 |
| CCC(C)=C=C(C)C(=O)O.F | +22 ± 1 | 74 ± 1 |
| C/C(=C\F)C(=O)O.C/C=C/C | +25 ± 1 | 82 ± 2 |

---

C=C(F)[C@@]12C(=C)[C@@H]1[C@@H]2C

| product | reaction energy (kcal/mol) | barrier (kcal/mol) |
|---|---|---|
| CC1C=C2CCC(F)=C21 | -21 ± 1 | 37 ± 2 |
| C=CC1C(=C)/C1=C(/C)F | -4 ± 1 | 41 ± 1 |
| C=C(F)C1=C(C)CC1=C | -28 ± 1 | 49 ± 2 |
| C=C(F)C1=C(C)C=C1C | +3 ± 1 | 80 ± 1 |
| C=C(F)[C@@]12C(C)=C1[C@@H]2C | +19 ± 1 | 88 ± 1 |

---

C#CN(CO)SC

| product | reaction energy (kcal/mol) | barrier (kcal/mol) |
|---|---|---|
| C=C=NCO.C=S | +5 ± 1 | 34 ± 1 |
| C=C=NSC.C=O | +3 ± 1 | 37 ± 1 |
| C#CNSC.C=O | +21 ± 1 | 54 ± 1 |